Computed reactions, easiest found (gas phase, electronic energies; products apart)

**CC(S)C=C=O**
→ C/C=C\C(=O)S: barrier 40.2 ± 0.4 kcal/mol, ΔE = -11.5 ± 0.4 kcal/mol
→ CC([S-])CC#[O+]: barrier 44.7 ± 0.4 kcal/mol, ΔE = 34.3 ± 2.1 kcal/mol
→ CC1CC(=O)S1: barrier 45.9 ± 0.5 kcal/mol, ΔE = -19.5 ± 0.4 kcal/mol
→ C#CO.CC=S: barrier 60.4 ± 0.4 kcal/mol, ΔE = 54.1 ± 0.4 kcal/mol
→ CC=C=C=O.S: barrier 61.3 ± 2.0 kcal/mol, ΔE = 32.5 ± 0.4 kcal/mol
→ CC1C=C(O)S1: barrier 69.3 ± 0.5 kcal/mol, ΔE = 4.8 ± 0.4 kcal/mol

**O=C(F)C1CC(CS)=N1**
→ C=C(CS)/N=C\C(=O)F: barrier 33.6 ± 0.6 kcal/mol, ΔE = 3.6 ± 0.6 kcal/mol
→ C=CC(=O)F.N#CCS: barrier 46.2 ± 2.1 kcal/mol, ΔE = 0.3 ± 0.6 kcal/mol
→ O[C@@]1(F)[C@H]2C/C(=C\S)N21: barrier 62.8 ± 0.6 kcal/mol, ΔE = 36.1 ± 0.6 kcal/mol
→ F.O=C=C1CC(CS)=N1: barrier 65.2 ± 0.6 kcal/mol, ΔE = 36.8 ± 0.6 kcal/mol
→ O[C@@]1(F)[C@H]2C=C(CS)N21: barrier 68.0 ± 0.6 kcal/mol, ΔE = 44.0 ± 0.6 kcal/mol
→ O=C(F)C1C/C(=C\S)N1: barrier 73.1 ± 0.6 kcal/mol, ΔE = 1.3 ± 0.6 kcal/mol
→ O/C(F)=C1\CC(CS)=N1: barrier 80.0 ± 0.6 kcal/mol, ΔE = 25.2 ± 0.6 kcal/mol